Computed reactions, easiest found (gas phase, electronic energies; reactants and products apart)

From CC/C(O)=N/C.C[Si]1(C)NC1Cl
  CC/C(=N/C)C(Cl)N[Si](C)(C)O   barrier 28.2 ± 0.8 kcal/mol   reaction energy -70.8 ± 0.8 kcal/mol

* * *

From C#CCF.NCC=S
  NCC(S)C=C=CF   barrier 19.0 ± 0.6 kcal/mol   reaction energy -24.5 ± 0.6 kcal/mol  (addition)
  C=C(CF)S/C=C\N   barrier 21.9 ± 0.6 kcal/mol   reaction energy -47.0 ± 0.6 kcal/mol  (addition)

* * *

From ClCC1CCNS1
  ClC1CCNSC1   barrier 43.7 ± 0.5 kcal/mol   reaction energy -4.6 ± 0.5 kcal/mol
  C=C1CCNS1.Cl   barrier 64.5 ± 0.5 kcal/mol   reaction energy 16.8 ± 0.5 kcal/mol  (loss of hydrogen chloride)
  C=CC(CCl)SN   barrier 80.4 ± 0.5 kcal/mol   reaction energy 13.7 ± 0.5 kcal/mol
  C=NSC(C)CCl   barrier 103.6 ± 0.5 kcal/mol   reaction energy 11.6 ± 0.5 kcal/mol

* * *

From O=C(F)C1NCC1=O
  C=C=O.N=CC(=O)F   barrier 54.9 ± 0.6 kcal/mol   reaction energy 15.1 ± 0.6 kcal/mol  (retro-[2+2] cycloaddition)
  C=N.O=C=CC(=O)F   barrier 55.8 ± 2.1 kcal/mol   reaction energy 11.8 ± 0.6 kcal/mol  (retro-[2+2] cycloaddition)
  O=C=CN/C=C(\O)F   barrier 56.4 ± 0.6 kcal/mol   reaction energy 26.5 ± 0.6 kcal/mol
  O=C(F)/C=[NH+]/C=C/[O-]   barrier 56.6 ± 0.6 kcal/mol   reaction energy 4.0 ± 0.6 kcal/mol
  F.O=C=C1NCC1=O   barrier 66.8 ± 0.6 kcal/mol   reaction energy 32.7 ± 0.6 kcal/mol  (loss of hydrogen fluoride)
  O=C1CN/C1=C(/O)F   barrier 74.3 ± 0.6 kcal/mol   reaction energy 17.8 ± 0.6 kcal/mol  ([1,3] hydrogen shift)
  O=C(F)[C@H]1N2C[C@]12O   barrier 77.2 ± 0.6 kcal/mol   reaction energy 27.6 ± 0.6 kcal/mol
  O=C1CNC(=O)C1F   barrier 88.2 ± 0.6 kcal/mol   reaction energy -16.5 ± 0.6 kcal/mol